Calculated relative energies of isomers, kcal/mol (gas phase, no zero-point energy; best shapes found; ±0.6 kcal/mol)

FC(F)(F)C1CCN=N1  0.0
FC1CCN=NC1(F)F  17.6
FC(F)(F)C1CC=[NH+][N-]1  19.8
FC(F)(F)[C-]1CCN=[NH+]1  21.4